NC(=O)CC(=O)O with 9 partners: lowest computed barriers found (electronic energies, gas phase; relative to separate molecules; ±0.03 eV)

cyclopentadiene: NC(=O)CC(=O)OC1C=CCC1, barrier 1.34 eV, ΔE -0.54 eV
hydrogen cyanide: N=COC(=O)CC(N)=O, barrier 1.03 eV, ΔE -0.05 eV
methyl vinyl ether: COC(C)OC(=O)CC(N)=O, barrier 0.98 eV, ΔE -0.86 eV
phenol: N[C@](O)(CC(=O)O)[C@H]1C=CC=CC1=O, barrier 1.46 eV, ΔE 0.74 eV
ozone: NC(=O)CC(=O)OOOO, barrier 0.96 eV, ΔE 0.58 eV
furan: NC(=O)C[C@]1(O)O[C@@H]2C=C[C@H]1O2, barrier 1.56 eV, ΔE 0.74 eV
isoprene: CC1=CCC(O)(CC(N)=O)OC1, barrier 1.65 eV, ΔE -0.42 eV
nitrone: CN(O)COC(=N)CC(=O)O, barrier 0.40 eV, ΔE -0.01 eV
ethanol: CCOC(N)(O)CC(=O)O, barrier 1.61 eV, ΔE 0.15 eV